Computed reactions, easiest found (electronic energies, gas phase; reactants and products apart; closed-shell steps only; from a machine-learned potential)

reaction, barrier, reaction energy (kJ/mol)
C[C@H]1C[C@@]1(C#N)SC#N >> CC1C=C1C#N.N=C=S  254 ± 3  163 ± 3
C[C@H]1C[C@@]1(C#N)SC#N >> C=CCC(=C=N)SC#N  261 ± 3  80 ± 3
C[C@H]1C[C@@]1(C#N)SC#N >> C=C(C#N)C(C)SC#N  266 ± 9  -42 ± 3
C[C@H]1C[C@@]1(C#N)SC#N >> CC1CC1=C=NN=C=S  281 ± 3  241 ± 3
C[C@H]1C[C@@]1(C#N)SC#N >> C[C@H]1C[C@@]1(C#N)C1=NS1  296 ± 9  122 ± 3
C#CC/C=C\C#N.CO >> C=C(C/C=C\C#N)OC  196 ± 3  -154 ± 3
C#CC/C=C\C#N.CO >> CO/C=C/C/C=C\C#N  204 ± 3  -140 ± 3
Cl.N#C/C=C/c1ccc(C(F)(F)F)cc1 >> N=C=CC(Cl)c1ccc(C(F)(F)F)cc1  168 ± 4  51 ± 4
Cl.N#C/C=C/c1ccc(C(F)(F)F)cc1 >> N#C/C=C/C1=CC=C(C(F)(F)F)CC1Cl  216 ± 4  47 ± 4
Cl.N#C/C=C/c1ccc(C(F)(F)F)cc1 >> N#C/C=C/C1=CC=C(C(F)(F)F)C(Cl)C1  217 ± 4  51 ± 4
Cl.N#C/C=C/c1ccc(C(F)(F)F)cc1 >> N#CC(Cl)Cc1ccc(C(F)(F)F)cc1  219 ± 4  -43 ± 4
Cl.N#C/C=C/c1ccc(C(F)(F)F)cc1 >> N#C/C=C/C1=CCC(Cl)(C(F)(F)F)C=C1  235 ± 4  64 ± 4
Cl.N#C/C=C/c1ccc(C(F)(F)F)cc1 >> N#C/C=C/[C@H]1C=CC(C(F)(F)F)=C[C@@H]1Cl  243 ± 4  82 ± 4
O=C(F)C(=S)C#CC1CN1 >> C=[NH+]C=C=C=C([S-])C(=O)F  159 ± 3  18 ± 3
O=C(F)C(=S)C#CC1CN1 >> O=C(F)C(S)=C=C1[C@H]2N[C@H]12  268 ± 3  132 ± 3
O=C(F)C(=S)C#CC1CN1 >> N=CC=C=CC(=S)C(=O)F  360 ± 10  -90 ± 3
O=C(F)C(=S)C#CC1CN1 >> O=C(F)C(=S)/C=C1\C2CN12  363 ± 3  15 ± 3
C=CO.CC(=O)C/C=C/C#N >> CC(=O)CC(CC#N)CC=O  112 ± 3  -141 ± 3
Cl.N#C/C=C/Cl >> N=C(Cl)/C=C/Cl  148 ± 2  -26 ± 2
Cl.N#C/C=C/Cl >> N=C=CC(Cl)Cl  179 ± 2  43 ± 2
Cl.N#C/C=C/Cl >> N#CCC(Cl)Cl  198 ± 2  -63 ± 2
Cl.N#C/C=C/Cl >> N#CC(Cl)CCl  229 ± 2  -52 ± 2
C/C=C(\CCCC)O/C=C\F >> CC#CCCCC.O=CCF  254 ± 3  77 ± 3
C/C=C(\CCCC)O/C=C\F >> CC=C=CCCC.O=CCF  262 ± 3  86 ± 3
C=CC1=C(S)C1 >> C/C=C1/CC1=S  111 ± 2  -22 ± 2
C=CC1=C(S)C1 >> C=C[C@]12C[C@H]1S2  184 ± 2  -20 ± 2
C=CC1=C(S)C1 >> C=CC(C)=C=S  209 ± 2  -120 ± 2
C=CC1=C(S)C1 >> C/C=C1C=C\1S  261 ± 2  29 ± 2
N=C(P)CPCl.OCC1(O)C=N1 >> N=C(CPCl)P[C@H]1N[C@]1(O)CO  192 ± 4  -154 ± 4
CCN(N)[Si]1(C)NC1=O >> CCN(N)[Si](C)=N.[C-]#[O+]  64 ± 3  43 ± 3
CCN(N)[Si]1(C)NC1=O >> CCN(N)[Si]1(C)N=C1O  212 ± 3  44 ± 3
CCN(N)[Si]1(C)NC1=O >> C=C.C[Si]1(NN)NC1=O  348 ± 3  96 ± 3
C=NC(=C)CC(N)CC >> CCC(N)CC1=NCC1  158 ± 3  0 ± 3
C=NC(=C)CC(N)CC >> C=NC(=C)C.CCC=N  207 ± 3  74 ± 3
C=NC(=C)CC(N)CC >> C=NC(=C)/C=C/CC.N  270 ± 3  50 ± 3
Br.CC(=O)C/C=C\C#N >> CC(=O)C/C=C\C(=N)Br  111 ± 3  -17 ± 3
Br.CC(=O)C/C=C\C#N >> CC(=O)CC(Br)C=C=N  151 ± 3  28 ± 3
Br.CC(=O)C/C=C\C#N >> CC(=O)CCC(Br)C#N  176 ± 9  -68 ± 3
Br.CC(=O)C/C=C\C#N >> CC(=O)CCC=C=NBr  182 ± 9  109 ± 3